Easiest reactions found, calculated (electronic energies, gas phase; reactants and products apart; closed-shell steps only)

reaction, barrier, reaction energy (kcal/mol)
C=C1OCC[C@]12ON[C@@H]2Br>>Br.C=C1OCCC12C=NO2  31.4 ± 0.7  10.7 ± 0.7
C=C1OCC[C@]12ON[C@@H]2Br>>CC1=C(O/N=C/Br)CCO1  52.2 ± 0.7  -7.6 ± 0.7
C=C1OCC[C@]12ON[C@@H]2Br>>C=C1OCCC12[OH+]N[C-]2Br  89.2 ± 0.7  84.9 ± 0.7
C=C1COC1(F)OC>>COC1=C(CF)CO1  51.4 ± 0.6  12.3 ± 0.6
C=C1COC1(F)OC>>C=O.CC1=C(F)OC1  61.3 ± 0.6  26.4 ± 0.6
C=C1COC1(F)OC>>C=C=C.COC(=O)F  63.1 ± 0.6  0.6 ± 0.6
C=C1COC1(F)OC>>C=C=C(F)OC.C=O  65.2 ± 0.6  39.4 ± 0.6
C=C1COC1(F)OC>>C=C(CF)C(=O)OC  69.3 ± 0.6  -29.0 ± 0.6
C=C1COC1(F)OC>>C=C1COC1=O.CF  74.0 ± 0.6  -1.0 ± 0.6
C=C1COC1(F)OC>>CO/C(F)=C(/C)C=O  82.7 ± 2.1  -14.9 ± 0.6
C=C1COC1(F)OC>>CO/C(F)=C(\C)C=O  84.0 ± 2.1  -15.4 ± 0.6
COCC1=C(C)C(C)CC1>>C=C1CCC(C)C1=C.CO  67.1 ± 0.4  16.5 ± 0.4
COCC1=C(C)C(C)CC1>>COC[C@H]1[C@H]2C[C@H](C)[C@@]12C  82.9 ± 2.0  31.1 ± 0.4
COCC1=C(C)C(C)CC1>>C=C1CCC(C)=C1C.CO  83.2 ± 0.4  8.6 ± 0.4
COCC1=C(C)C(C)CC1>>C[C@H]1CCC2(COC2)[C@H]1C  98.1 ± 0.4  5.0 ± 0.4
O=C=C(Cl)C=S.OC1(CBr)CO1>>O=C(/C(Cl)=C\S)[C@H]1O[C@]1(O)CBr  34.5 ± 0.8  -32.2 ± 0.8
O=C=C(Cl)C=S.OC1(CBr)CO1>>O=C(CBr)OCC(=O)/C(Cl)=C\S  35.1 ± 0.9  -55.7 ± 0.8
O=C=C(Cl)C=S.OC1(CBr)CO1>>O=C(/C(Cl)=C\S)[C@H](Br)[C@]1(O)CO1  39.1 ± 0.9  -25.3 ± 0.8
O=C=C(Cl)C=S.OC1(CBr)CO1>>O=C(O[C@]1(CBr)CO1)[C@H](Cl)C=S  39.8 ± 0.8  -28.3 ± 0.8
O=C=C(Cl)C=S.OC1(CBr)CO1>>O=C(O[C@]1(CBr)CO1)[C@@H](Cl)C=S  40.5 ± 0.9  -27.5 ± 0.8
O=C=C(Cl)C=S.OC1(CBr)CO1>>O=C=C(Cl)[C@H]1SCO[C@]1(O)CBr  57.9 ± 2.2  -37.3 ± 0.8
C=C[C@](C)(C(=C)N)[C@H](C)C=O>>C=C(N)/C(C)=C/CO/C=C\C  42.2 ± 0.8  12.1 ± 0.8
C=C[C@](C)(C(=C)N)[C@H](C)C=O>>C[C@H]1CC(=N)[C@]1(C)[C@H](C)C=O  59.0 ± 0.8  -6.0 ± 0.8
C=C[C@](C)(C(=C)N)[C@H](C)C=O>>C/C=C(\C)C(C)C=O.C=C=N  62.1 ± 0.8  24.3 ± 0.8
C=C=C(C)C(C)CCC>>C/C=C/CC.CC#CC  57.2 ± 0.4  20.5 ± 0.4
C=C=C(C)C(C)CCC>>C=CCCC.CC#CC  58.3 ± 0.4  22.6 ± 0.4
C=C=C(C)C(C)CCC>>CC1=CC[C@H](C)C[C@@H]1C  104.2 ± 0.5  -34.0 ± 0.4
C/N=C1\CCOC1N>>C/N=C(/C=N)CCO  53.5 ± 0.6  6.3 ± 0.6
C/N=C1\CCOC1N>>C/N=C(/CN)CC=O  58.8 ± 0.7  4.9 ± 0.6
C/N=C1\CCOC1N>>CN1OCC/C1=C/N  70.1 ± 2.1  36.9 ± 0.6
C/N=C1\CCOC1N>>C[N-]/C(C=[NH2+])=C/CO  70.3 ± 0.6  40.6 ± 0.6
C/N=C1\CCOC1N>>C/N=C(/C=O)CCN  70.6 ± 0.6  3.4 ± 0.6
C/N=C1\CCOC1N>>CNC1=C(N)OCC1  78.9 ± 0.6  3.2 ± 0.6
C/N=C1\CCOC1N>>CC/C(=N\C)C(N)=O  83.7 ± 2.1  -23.1 ± 0.6
C[C@H]1C(=C=N)CC[C@H]1C>>C[C@@H]1CC[C@]2(C=N2)[C@@H]1C  64.7 ± 0.6  15.8 ± 0.6
C[C@H]1C(=C=N)CC[C@H]1C>>C=CCC/C(C=N)=C/C  66.4 ± 0.7  8.7 ± 0.6
C[C@H]1C(=C=N)CC[C@H]1C>>C.CC1C=C(C#N)CC1  80.3 ± 0.6  -9.2 ± 0.6
O=CC/C(=N\P)SCO>>C=O.O=CCC(=S)NP  17.1 ± 0.6  10.5 ± 0.6
O=CC/C(=N\P)SCO>>OCS[C@]1(N=P)C[C@H]1O  36.9 ± 0.6  26.3 ± 0.6
O=CC/C(=N\P)SCO>>C=C(N=P)SCO.C=O  56.7 ± 0.6  38.8 ± 0.6
O=CC/C(=N\P)SCO>>OCSC1(N=P)CCO1  59.5 ± 0.6  23.6 ± 0.6
O=CC/C(=N\P)SCO>>O/C=C/C(=N\P)SCO  70.1 ± 0.6  8.9 ± 0.6
BrC1C=C[C]S1.N=CCC(O)=S>>N=CCC(=O)S[C@H]1C=C[C@H](Br)S1  -11.6 ± 0.8  -63.0 ± 0.8
O=COC1CCSO1>>C1=COSC1.O=CO  44.4 ± 0.6  18.4 ± 0.6
O=COC1CCSO1>>O=CCCSOC=O  56.5 ± 0.6  5.5 ± 0.6
O=COC1CCSO1>>C1COSC1.O=C=O  64.6 ± 0.6  -13.3 ± 0.6
O=COC1CCSO1>>O=COC(O)CC=S  75.2 ± 0.6  -4.2 ± 0.6
C=CS/C=C\F.CC12CN1C2=O>>C[C@]12CN=C1O[C@@H](S/C=C\F)C2  13.4 ± 0.8  -32.8 ± 0.8
C=CS/C=C\F.CC12CN1C2=O>>C=C/[S+]=C/C(F)N1CC(C)=C1[O-]  20.8 ± 0.8  -2.6 ± 2.2
C=CS/C=C\F.CC12CN1C2=O>>C[C@]12CN=C1OC[C@H]2S/C=C\F  21.0 ± 0.8  -30.0 ± 0.8